Computed reactions, easiest found (gas phase, no zero-point energy; products apart; ±2 kJ/mol)

CC1=NCNC1C=O

| product | barrier (kJ/mol) | reaction energy (kJ/mol) | kind |
|---|---|---|---|
| C=O.Cc1c[nH]cn1 | 212 | +15 | loss of formaldehyde |
| C[C@]12N=CN[C@H]1[C@H]2O | 220 | +50 |  |
| CC1=CNCN1C=O | 247 | -20 | [1,3] shift of a group |
| C=C=NCN/C=C/O | 249 | +166 |  |
| CC1=NCN/C1=C/O | 271 | +24 | [1,3] hydrogen shift |
| CC1=NCN=C1.[C-]#[O+].[H][H] | 281 | +97 |  |
| C=C1NCNC1C=O | 308 | +36 | [1,3] hydrogen shift |
| C=NC(C=O)C(C)=N | 382 | +63 |  |